Computed reactions and their energies (gas phase, no zero-point energy; products apart; closed-shell steps only; machine-learned potential)

reaction, reaction energy (kJ/mol)
COC1=CC(O)(O)C1=C=O >> COC(=C=C=O)C=C(O)O  -107 ± 2
COC1=CC(O)(O)C1=C=O >> CO/C(C=C=O)=C/C(=O)O  -189 ± 2
COC1=CC(O)(O)C1=C=O >> COC1=CC(=O)C1=C=O.O  -5 ± 2
COC1=CC(O)(O)C1=C=O >> COC1=CC(O)=C1C(=O)O  -27 ± 2
F/C(=C/Br)N(Cl)Cl >> F/C(=N\Cl)C(Cl)Br  -168 ± 2
F/C(=C/Br)N(Cl)Cl >> F/C(=N/Cl)C(Cl)Br  -156 ± 2
F/C(=C/Br)N(Cl)Cl >> ClN(Cl)C#CBr.F  155 ± 2
F/C(=C/Br)N(Cl)Cl >> F/C=C(/Br)N(Cl)Cl  7 ± 2
OC[C@H]1[C@H]2CCC[C@@H]12 >> O/C=C\C1CCCC1  -46 ± 1
N#C[C@@H]1[C@H]2CCC[C@@H]12 >> N#CCC1=CCCC1  -25 ± 2
F[C@H]1[C@H]2CCC[C@@H]12 >> FC1C=CCCC1  -70 ± 2
c1coc([C@H]2[C@@H]3CCC[C@@H]32)c1 >> C1=CC(Cc2ccco2)CC1  -19 ± 2
c1coc([C@H]2[C@@H]3CCC[C@@H]32)c1 >> C1=CO/C(=C/C2=CCCC2)C1  29 ± 2
CC(C)(C)[C@@H]1[C@@H]2CCC[C@@H]21 >> CC(C)(C)C=C1CCCC1  -52 ± 2
FC(F)(F)[C@H]1[C@@H]2CCC[C@@H]21 >> FC(F)(F)C=C1CCCC1  -12 ± 3
FC(F)(F)[C@H]1[C@@H]2CCC[C@@H]21 >> FC(F)(F)CC1=CCCC1  -28 ± 3
FC(F)(F)[C@H]1[C@@H]2CCC[C@@H]21 >> F.FC(F)=C1[C@H]2CCC[C@@H]12  177 ± 3
FC(F)(F)[C@H]1[C@@H]2CCC[C@@H]21 >> F[C@@H]1[C@H]2CCC[C@H]2C1(F)F  47 ± 3